Computed barriers and reaction energies (gas phase, no zero-point energy; products apart; closed-shell steps only; from a machine-learned potential, ±3 kJ/mol)

reactant: CC/C(=N/[CH3:1])C(C)=[O:2]
product: CC/C(N=[CH2:1])=C(\C)[OH:2]
bonds: broken C1–H3; formed O2–H3
barrier: 156 kJ/mol
reaction energy: 8 kJ/mol

reactant: CC/C(C(C)=O)=[N:1]/[CH3:2]
product: CC/C(=C(\C)[O-])[NH+:1]=[CH2:2]
bonds: broken C2–H3; formed N1–H3
barrier: 264 kJ/mol
reaction energy: 41 kJ/mol

* * *

reactant: CC(C)(C)/C(=N/[CH3:2])[CH2:1][Cl:3]
product: CC(C)(C)C(N=[CH2:2])=[CH2:1].[ClH:3]
bonds: broken C1–Cl3, C2–H4; formed Cl3–H4
barrier: 230 kJ/mol
reaction energy: 66 kJ/mol

reactant: C/N=[C:2](\[CH2:1][Cl:3])[C:4](C)(C)C
product: C/N=[C:2](/[CH2:1][C:4](C)(C)C)[Cl:3]
bonds: broken C1–Cl3, C2–C4; formed C1–C4, C2–Cl3
barrier: 311 kJ/mol
reaction energy: -35 kJ/mol

* * *

reactant: C/C(=N/[CH3:1])c1cccc[cH:2]1
product: C/C(N=[CH2:1])=C1\C=CC=C[CH2:2]1
bonds: broken C1–H3; formed C2–H3
barrier: 217 kJ/mol
reaction energy: 135 kJ/mol

reactant: C/C(c1ccccc1)=[N:1]/[CH3:2]
product: C[C-](c1ccccc1)[NH+:1]=[CH2:2]
bonds: broken C2–H3; formed N1–H3
barrier: 298 kJ/mol
reaction energy: 107 kJ/mol

* * *

reactant: C/[N:2]=C(\C(F)(F)F)[CH3:1]
product: C[NH:2]C(C(F)(F)F)=[CH2:1]
bonds: broken C1–H3; formed N2–H3
barrier: 278 kJ/mol
reaction energy: -1 kJ/mol

reactant: C/C(=N/[CH3:1])[C:2](F)(F)[F:3]
product: CC(N=[CH2:1])=[C:2](F)F.[FH:3]
bonds: broken C1–H4, C2–F3; formed F3–H4
barrier: 334 kJ/mol
reaction energy: 120 kJ/mol

reactant: C/C(=N/[CH3:1])[C:2](F)(F)[F:3]
product: CC1=N[CH2:1][C:2]1(F)F.[FH:3]
bonds: broken C1–H4, C2–F3; formed C1–C2, F3–H4
barrier: 419 kJ/mol
reaction energy: 88 kJ/mol